Loss of hydrogen chloride, calculated (electronic energies, gas phase; relative to separate molecules; closed-shell steps only; from a machine-learned potential)

(barrier; kcal/mol)
C[C@H](Cl)[C@H]1C[C@]1(C)Br → C/C=C1/CC1(C)Br.Cl: 65.3 ± 0.6
ClC1OCOO1.N/C(=C\O)CBr → Cl.O=COC[O-].[NH2+]=C(C=O)CBr: 22.4 ± 2.2
C=C[Si@H]([C@@H](C)S)[C@@](C)(Cl)Br → C=C[Si@@H](C(=C)Br)[C@@H](C)S.Cl: 50.9 ± 0.7
C#C/C=C/C(O)CCl → C#C/C=C/C(=C)O.Cl: 66.1 ± 0.6
C/C=C(\CCl)C(C)Br → C=CC(=C)C(C)Br.Cl: 48.8 ± 0.6
OB(O)/C=C/C(O)Cl → Cl.O=C/C=C/B(O)O: 28.3 ± 0.6
CO[C@H](S)[C@H](C)Cl → C=CC(S)OC.Cl: 55.5 ± 0.5
C/C=C/C(O)Cl → CC=C=CO.Cl: 50.1 ± 0.4
C#CC/C=C(\CCl)OC → C#C/C=C\C(=C)OC.Cl: 51.0 ± 0.6
CC1(C)CC=NC(Cl)C1 → CC1(C)C=CN=CC1.Cl: 41.2 ± 0.6
N[C@]1(Cl)O[C@H](F)C2=C1CO2 → Cl.NC1=C2COC2=C(F)O1: 23.0 ± 0.7
CC[C@H](C)[C@H](S)CCl → C=C(S)C(C)CC.Cl: 61.2 ± 0.6
C=C=C(NN=C)C(O)Cl → C=C=C(C=O)NN=C.Cl: 29.2 ± 0.6
CC[C@](C)(F)C(C)(C)[C@H](Cl)Br → C[C@@H]1[C@H](Br)C(C)(C)[C@@]1(C)F.Cl: 73.2 ± 0.8
C=C1O[C@](C)(Cl)C[C@@H]1C(=O)O → C=C1OC(C)=CC1C(=O)O.Cl: 37.4 ± 0.8
CC[C@]1(C)C[C@H]1Cl → CCC1(C)C=C1.Cl: 79.2 ± 0.5
Nc1ccc(/C=C/C(O)Cl)cc1 → Cl.Nc1ccc(/C=C/C=O)cc1: 21.4 ± 0.9
C=C(C)C(O)/C=C/Cl → C#CC(O)C(=C)C.Cl: 77.8 ± 0.6